Loss of hydrogen chloride: 12 computed examples (gas phase, electronic energies; products apart; closed-shell steps only; ±0.6 kcal/mol)

reaction energy, barrier in kcal/mol
CSCC=C(Cl)Cl → CSCC#CCl.Cl: 36, 80
C[C@@H](P)C(=S)[C@@H](N)Cl → CC(P)C(=S)C=N.Cl: 17, 26
C[C@@H]1C[C@@]1(S)Cl → CC1CC1=S.Cl: 23, 52
CC1(/C(Cl)=C/C=O)CC1 → CC1(C#CC=O)CC1.Cl: 33, 86
C=CPC(C)CCl → C=CPC(=C)C.Cl: 17, 59
CC(C)(C)NC(F)Cl → CC(C)(C)/N=C/F.Cl: 13, 29
C=N[C@@](C)(Cl)[C@@H]1NO1 → C=N/C(C)=C1/NO1.Cl: 30, 49
NP(Br)C(=O)/C(Cl)=C\F → Cl.NP(Br)C(=O)C#CF: 44, 94
CC(=N)CCCl → C=CC(C)=N.Cl: 18, 60
C[C@@H](OC[C@@H](N)Cl)N(C)O → CC(OCC=N)N(C)O.Cl: 24, 35
C[C@@](O)(Cl)[C@H](O)CF → C/C(O)=C(/O)CF.Cl: 21, 38
O=C(Cl)C1=C(Cl)CC1 → Cl.O=C=C1CC=C1Cl: 34, 53